Calculated reaction path (gas phase, electronic energies; ±0.6 kcal/mol)

OCCc1ccno1 → C=C1CC=NO1.C=O (loss of formaldehyde)

Reactant (Å):
C 0.582 -0.046 -1.511
C -0.098 -0.513 -0.432
O -1.402 -0.639 -0.742
N -1.601 -0.255 -2.068
C -0.421 0.091 -2.506
C 0.282 -0.817 0.970
C 0.055 0.389 1.880
O 0.873 1.486 1.523
H 1.636 0.152 -1.585
H -0.327 0.428 -3.524
H 1.334 -1.094 1.004
H -0.313 -1.659 1.326
H 0.329 0.130 2.900
H -1.002 0.666 1.872
H 0.613 1.778 0.646

Transition state (Å), 53.8 kcal/mol above it:
C 0.613 0.131 -1.150
C -0.124 -0.771 -0.301
O -1.392 -0.861 -0.734
N -1.528 -0.127 -1.952
C -0.381 0.394 -2.193
C 0.221 -1.114 0.989
C 0.068 0.725 1.737
O 0.650 1.585 0.996
H 1.644 -0.078 -1.411
H -0.268 0.993 -3.083
H 1.274 -1.259 1.177
H -0.466 -1.713 1.570
H 0.573 0.413 2.654
H -1.026 0.735 1.802
H 0.676 1.044 -0.346

Product (Å), at 35.3 kcal/mol:
C 1.033 -0.105 -1.020
C 0.373 -1.054 -0.063
O -0.998 -0.982 -0.251
N -1.282 -0.064 -1.292
C -0.179 0.418 -1.713
C 0.893 -1.870 0.847
C -1.164 1.728 1.386
O -0.064 2.021 0.987
H 1.713 -0.609 -1.706
H -0.207 1.151 -2.504
H 1.961 -1.907 0.985
H 0.260 -2.496 1.455
H -1.409 1.754 2.458
H -1.962 1.420 0.697
H 1.571 0.692 -0.511

Bond lengths, start to saddle to product (Å; atoms in order): C6-C7 1.53, 1.99, 4.18; O8-H15 0.96, 1.45, 2.58; C1-H15 2.82, 1.22, 1.09